Computed reactant, transition state and product (electronic energies, gas phase; ±0.7 kcal/mol)

CN/N=C(\Br)C(Cl)=C(O)O → CNN/C(Br)=C(/Cl)C(=O)O ([1,5] hydrogen shift)

16
reactant, positions in Å
C 1.7 -2.2 -0.1
N 0.3 -1.8 -0.6
N 0.0 -0.6 -0.3
C -1.2 -0.2 -0.1
Br -2.6 -1.4 -0.2
C -1.5 1.2 0.2
Cl -3.1 1.8 0.4
C -0.5 2.2 0.2
O 0.8 1.9 0.0
O -0.7 3.5 0.4
H 1.9 -3.2 -0.4
H 2.4 -1.6 -0.6
H 1.7 -2.2 1.0
H -0.4 -2.5 -0.3
H 0.9 0.9 -0.1
H 0.1 3.9 0.4

16
transition state, 4.2 kcal/mol above the reactant
C 1.7 -2.1 -0.1
N 0.4 -1.8 -0.6
N -0.0 -0.5 -0.2
C -1.2 -0.1 -0.1
Br -2.6 -1.4 -0.2
C -1.5 1.2 0.2
Cl -3.1 1.8 0.5
C -0.5 2.1 0.2
O 0.7 1.7 0.0
O -0.7 3.4 0.4
H 2.0 -3.1 -0.4
H 2.4 -1.4 -0.5
H 1.8 -2.0 1.0
H -0.3 -2.5 -0.3
H 0.6 0.5 -0.2
H 0.2 3.8 0.4

16
product, -4.9 kcal/mol relative to the reactant
C 1.2 -2.5 0.3
N 0.7 -1.6 -0.8
N 0.4 -0.4 -0.3
C -0.9 0.0 0.1
Br -2.1 -1.4 0.4
C -1.2 1.3 0.3
Cl -2.8 1.7 0.8
C -0.3 2.4 -0.1
O 0.8 2.2 -0.4
O -0.9 3.6 0.1
H 1.4 -3.5 -0.2
H 2.1 -2.1 0.7
H 0.5 -2.7 1.1
H -0.1 -2.0 -1.2
H 1.0 0.4 -0.5
H -0.2 4.2 -0.2

Changing bonds at start, saddle and product (Å; atoms numbered as listed): O9–H15 0.99, 1.22, 1.83; N3–H15 1.70, 1.25, 1.02


CC1(OC#CF)CC=C1P → CC1=C(P)C(C(F)=C=O)C1 ([3,3] sigmatropic shift)

18
reactant, positions in Å
C -0.3 1.4 -1.5
C 0.2 0.4 -0.5
O 1.4 0.9 0.0
C 2.0 0.2 0.9
C 2.6 -0.4 1.8
F 3.2 -1.1 2.7
C 0.3 -1.1 -1.1
C -0.7 -1.4 -0.0
C -0.8 -0.2 0.5
P -1.6 0.6 1.9
H -0.5 2.3 -1.0
H -1.2 1.0 -2.0
H 0.4 1.6 -2.3
H 1.3 -1.5 -0.9
H 0.1 -1.2 -2.1
H -1.2 -2.3 0.2
H -2.5 -0.4 2.1
H -2.5 1.4 1.2

18
transition state, 18.7 kcal/mol above the reactant
C -0.2 1.6 -1.5
C 0.0 0.4 -0.6
O 1.5 1.0 0.2
C 2.0 0.1 0.9
C 1.8 -1.0 1.6
F 2.3 -2.0 2.1
C 0.4 -1.0 -1.0
C -0.2 -1.3 0.4
C -0.8 -0.1 0.5
P -1.7 0.8 1.7
H -0.4 2.5 -0.9
H -1.1 1.4 -2.2
H 0.7 1.8 -2.2
H 1.5 -1.2 -1.2
H -0.2 -1.4 -1.8
H -0.3 -2.3 0.9
H -2.6 -0.3 2.0
H -2.6 1.4 0.9

18
product, -46.6 kcal/mol relative to the reactant
C -1.0 1.1 -1.9
C -0.4 0.2 -0.9
O 2.6 1.1 2.1
C 2.2 0.1 1.7
C 1.7 -1.0 1.2
F 2.4 -2.1 1.3
C 0.4 -1.1 -1.0
C 0.3 -1.1 0.6
C -0.5 0.2 0.4
P -1.1 1.3 1.7
H -1.6 1.9 -1.5
H -1.6 0.5 -2.6
H -0.2 1.5 -2.5
H 1.4 -1.0 -1.4
H -0.2 -1.9 -1.5
H -0.2 -1.9 1.0
H -2.1 0.5 2.2
H -1.9 2.1 0.9

Changing bonds at start, saddle and product (Å; atoms numbered as listed): C2–O3 1.45, 1.84, 4.40; C5–C8 3.89, 2.33, 1.48